Calculated reactions, lowest barriers found (gas phase, electronic energies; products apart; closed-shell steps only)

Reactions of C/C(CS)=C(\[SiH3])CN
  C/C(=C\S)[C-]([SiH3])C[NH3+]   ΔE 41.1 ± 0.6 kcal/mol   barrier 41.5 ± 0.6 kcal/mol
  C[C@]1([C@H]([SiH3])CN)CS1   ΔE -3.0 ± 0.6 kcal/mol   barrier 51.5 ± 0.6 kcal/mol
  C=C=C(C)CS.N[SiH3]   ΔE 13.5 ± 0.6 kcal/mol   barrier 57.4 ± 0.6 kcal/mol
  C[C@]1(S)C[C@@]1([SiH3])CN   ΔE 5.0 ± 0.6 kcal/mol   barrier 69.2 ± 2.1 kcal/mol

Reactions of CC[C@H](O)[C@@H](C)COC
  CC/C=C(/C)COC.O   ΔE 15.1 ± 0.4 kcal/mol   barrier 72.6 ± 0.4 kcal/mol
  COC[C@H](C)[C@H](C)CO   ΔE 5.6 ± 0.4 kcal/mol   barrier 108.0 ± 0.4 kcal/mol

Reactions of FCC1=CCN1
  C=CC(=N)CF   ΔE -20.8 ± 0.4 kcal/mol   barrier 31.5 ± 0.4 kcal/mol
  FCC1=[NH+][CH-]C1   ΔE 29.7 ± 0.4 kcal/mol   barrier 53.2 ± 0.4 kcal/mol
  C=C1NCC1F   ΔE -7.0 ± 0.4 kcal/mol   barrier 66.2 ± 0.4 kcal/mol
  C=C1C=CN1.F   ΔE 11.3 ± 0.4 kcal/mol   barrier 73.7 ± 0.5 kcal/mol
  F/C=C1/[CH-]C[NH2+]1   ΔE 52.9 ± 0.4 kcal/mol   barrier 80.7 ± 0.4 kcal/mol

Reactions of CC1NOCSC1=O
  CC(N)C(=O)SC=O   ΔE -37.2 ± 0.6 kcal/mol   barrier 59.3 ± 2.1 kcal/mol
  CC(=N)C(=O)SCO   ΔE -32.1 ± 0.6 kcal/mol   barrier 59.3 ± 0.6 kcal/mol
  C/[NH+]=C/C([O-])=S.C=O   ΔE 8.0 ± 0.6 kcal/mol   barrier 69.3 ± 0.6 kcal/mol
  CC(=C=O)NOCS   ΔE 30.4 ± 0.6 kcal/mol   barrier 70.2 ± 0.6 kcal/mol
  CC1=C(O)SCON1   ΔE 16.8 ± 0.6 kcal/mol   barrier 70.5 ± 0.6 kcal/mol
  CC(C=O)NOC=S   ΔE 13.8 ± 0.6 kcal/mol   barrier 70.8 ± 0.6 kcal/mol
  C[C@H]1N2OCS[C@]12O   ΔE 25.0 ± 0.6 kcal/mol   barrier 71.5 ± 0.6 kcal/mol

Reactions of C[C@H]1SCC2=C[C@@H]21
  C=C1C=C1.CC=S   ΔE 35.3 ± 0.5 kcal/mol   barrier 44.7 ± 0.5 kcal/mol
  C=CC1C=C1CS   ΔE 6.9 ± 0.5 kcal/mol   barrier 56.2 ± 0.5 kcal/mol

Reactions of NOC(=S)C1=CN1
  N=CC1=C(ON)S1   ΔE -12.5 ± 0.5 kcal/mol   barrier 16.6 ± 0.5 kcal/mol
  NO/C(S)=C1C=N\1   ΔE -2.1 ± 0.5 kcal/mol   barrier 25.7 ± 0.5 kcal/mol
  NSC(=O)C1=CN1   ΔE -37.2 ± 0.5 kcal/mol   barrier 40.1 ± 2.2 kcal/mol
  NOC(=S)C1=NC1   ΔE -29.7 ± 0.5 kcal/mol   barrier 49.0 ± 2.1 kcal/mol

Reactions of OC[C@@]12O[C@@H](C[SiH2]1)O2
  O=CC[SiH2]C(=O)CO   ΔE -22.9 ± 0.6 kcal/mol   barrier 25.4 ± 0.6 kcal/mol

Reactions of CC(C)=COC(=O)O
  C=C(C)C=O.O=CO   ΔE 20.7 ± 0.3 kcal/mol   barrier 70.0 ± 0.3 kcal/mol
  CC#CC.O=C(O)O   ΔE 24.7 ± 0.3 kcal/mol   barrier 78.0 ± 0.3 kcal/mol